Computed activation energies (gas phase, electronic energies; closed-shell steps only; ±3 kJ/mol)

Reactant: NN[C@]1(N)CC[C@H]1P
Product: N/N=C(\N)CCCP
Barrier: 178 kJ/mol

Reactant: NN[C@]1(N)CC[C@H]1P
Product: N=C(CCCP)NN
Barrier: 222 kJ/mol

---

Reactant: C[SiH2]C(C)CC(C)(C)CO
Product: C=C(C)CO.C[SiH2]C(C)C
Barrier: 458 kJ/mol

Reactant: C[SiH2]C(C)CC(C)(C)CO
Product: C.C[SiH2]C(C)/C=C(/C)CO
Barrier: 464 kJ/mol